Calculated reactions, lowest barriers found (electronic energies, gas phase; products apart)

From O=C(/C=C/C(O)F)B(O)O
* OB1O[C@@]1(O)/C=C/[C@H](O)F, reaction energy +37.0 ± 0.7 kcal/mol   Ea = 44.1 ± 0.7 kcal/mol
* F.O=C/C=C/C(=O)B(O)O, reaction energy +10.2 ± 0.7 kcal/mol   Ea = 45.4 ± 0.7 kcal/mol  (loss of hydrogen fluoride)
* F.O=C(C=C=CO)B(O)O, reaction energy +33.6 ± 0.7 kcal/mol   Ea = 70.2 ± 0.7 kcal/mol  (loss of hydrogen fluoride)
* O=C(C[C@@H]1O[C@H]1F)B(O)O, reaction energy +16.2 ± 0.7 kcal/mol   Ea = 71.5 ± 0.7 kcal/mol
* O=C(C[C@@H]1O[C@@H]1F)B(O)O, reaction energy +16.6 ± 0.7 kcal/mol   Ea = 75.5 ± 0.7 kcal/mol
* O=C(B(O)O)C(O)/C=C\F, reaction energy +9.3 ± 0.7 kcal/mol   Ea = 84.2 ± 2.1 kcal/mol  ([1,3] shift of a group)
* O=C1C[C@@H]([C@@H](O)F)OB1O, reaction energy -2.1 ± 0.7 kcal/mol   Ea = 84.4 ± 0.7 kcal/mol